Reactions found by calculation (electronic energies, gas phase; products apart; closed-shell steps only)

reactant: CC([S:1][N:2]=[NH:3])[C:4]1(C)C[CH2:5]1
product: C[C@@H]1[S:1][C@:4]1(C)C[CH3:5].[N:2]#[N:3]
bonds: broken S1–N2, N3–H6, C4–C5; formed S1–C4, C5–H6
barrier: 132 ± 3 kJ/mol
reaction energy: -282 ± 3 kJ/mol

reactant: CC1([CH:1](C)[S:2][N:3]=N)CC1
product: CC1([C:1](C)=[S:2])CC1.N=[NH:3]
bonds: broken C1–H4, S2–N3; formed N3–H4
barrier: 207 ± 3 kJ/mol
reaction energy: 64 ± 3 kJ/mol

reactant: CC1([CH:2]([CH3:1])[S:3]N=N)CC1
product: CC1([CH:2]=[CH2:1])CC1.N=N[SH:3]
bonds: broken C1–H4, C2–S3; formed S3–H4
barrier: 271 ± 3 kJ/mol
reaction energy: 108 ± 3 kJ/mol

* * *

reactant: CN1CN[NH:2]C1=[CH2:1]
product: CN1CN[N:2]=C1[CH3:1]
bonds: broken N2–H3; formed C1–H3
barrier: 257 ± 2 kJ/mol
reaction energy: -54 ± 2 kJ/mol

reactant: C=C1N[NH:1][CH2:2][N:3]1C
product: C=C(N[N:1]=[CH2:2])[NH:3]C
bonds: broken N1–H4, C2–N3; formed N3–H4
barrier: 283 ± 2 kJ/mol
reaction energy: 23 ± 2 kJ/mol

reactant: C[N:4]1C(=[CH2:1])N[NH:2][CH2:3]1
product: C/[N:4]=C(/N[N:2]=[CH2:3])[CH3:1]
bonds: broken N2–H5, C3–N4; formed C1–H5
barrier: 289 ± 3 kJ/mol
reaction energy: -11 ± 2 kJ/mol

reactant: C=C1[NH:1]NC[N:2]1C
product: C=C1[N-:1]NC[NH+:2]1C
bonds: broken N1–H3; formed N2–H3
barrier: 322 ± 2 kJ/mol
reaction energy: 175 ± 2 kJ/mol

* * *

reactant: C/C(=[NH+]/[CH2:1][O:2][OH:3])O[B-](F)(F)F
product: C/C(=[NH+]/[CH:1]=[O:2])O[B-](F)(F)F.[OH2:3]
bonds: broken C1–H4, O2–O3; formed O3–H4
barrier: 178 ± 9 kJ/mol
reaction energy: -225 ± 3 kJ/mol

* * *

reactant: C[CH:1]1C(O)=C[NH:4][O:3][CH2:2]1
product: C/[CH:1]=C(\O)C=[NH:4].[CH2:2]=[O:3]
bonds: broken C1–C2, O3–N4
barrier: 92 ± 2 kJ/mol
reaction energy: -41 ± 2 kJ/mol

reactant: C[CH:1]1C(O)=C[NH:4][O:3][CH2:2]1
product: C/[CH:1]=C(/O)C=[NH:4].[CH2:2]=[O:3]
bonds: broken C1–C2, O3–N4
barrier: 99 ± 2 kJ/mol
reaction energy: -38 ± 3 kJ/mol

* * *

reactant: CNC[CH2:1]/N=C(/C)C=[O:2]
product: CNC/[CH:1]=N/C(C)=C\[OH:2]
bonds: broken C1–H3; formed O2–H3
barrier: 150 ± 3 kJ/mol
reaction energy: -7 ± 3 kJ/mol

reactant: CNC[CH2:1]/N=C(/C)C=[O:2]
product: CNC/[CH:1]=N\C(C)=C/[OH:2]
bonds: broken C1–H3; formed O2–H3
barrier: 158 ± 3 kJ/mol
reaction energy: 15 ± 3 kJ/mol

reactant: CN[CH2:1][CH2:2]/N=C(/C)C=[O:3]
product: CN[CH2:1][O:3]/C=C(/C)N=[CH2:2]
bonds: broken C1–C2; formed C1–O3
barrier: 185 ± 3 kJ/mol
reaction energy: 52 ± 3 kJ/mol

reactant: C[NH:1]CC/N=[C:2](/C)[CH:3]=O
product: C[N:1](CC/N=[CH:2]/C)[CH:3]=O
bonds: broken N1–H4, C2–C3; formed N1–C3, C2–H4
barrier: 276 ± 3 kJ/mol
reaction energy: -84 ± 3 kJ/mol

reactant: CNCC/[N:1]=C(\C=O)[CH3:2]
product: CNCC[NH:1]C(C=O)=[CH2:2]
bonds: broken C2–H3; formed N1–H3
barrier: 287 ± 3 kJ/mol
reaction energy: -22 ± 3 kJ/mol

* * *

reactant: CS[C@H](C)[C@H](N)[N:1](C)[OH:2]
product: CSC(C)C(N)[NH+:1](C)[O-:2]
bonds: broken O2–H3; formed N1–H3
barrier: 199 ± 3 kJ/mol
reaction energy: 67 ± 3 kJ/mol

* * *

reactant: CC1([PH:3]S)CC(=O)[C:1](C)=[N:2]1
product: C[C@]12CC(=O)[C@H:1](C)[N:2]1[P:3]2S
bonds: broken P3–H4; formed C1–H4, N2–P3
barrier: 196 ± 3 kJ/mol
reaction energy: 29 ± 3 kJ/mol

reactant: CC1=NC(C)(P[SH:1])C[C:2]1=[O:3]
product: CC1=N[C@]2(C)C[C@@:2]1([OH:3])[S:1]P2
bonds: broken S1–H4; formed S1–C2, O3–H4
barrier: 200 ± 3 kJ/mol
reaction energy: 3 ± 3 kJ/mol

reactant: CC1=NC(C)([PH:1]S)C[C:2]1=[O:3]
product: CC1=N[C@]2(C)C[C@@:2]1([OH:3])[P:1]2S
bonds: broken P1–H4; formed P1–C2, O3–H4
barrier: 346 ± 3 kJ/mol
reaction energy: 78 ± 3 kJ/mol

* * *

reactant: O=C1NCNN=C1C(=[O:1])[SH:2]
product: O=C1NCNN=C1C([OH:1])=[S:2]
bonds: broken S2–H3; formed O1–H3
barrier: 133 ± 3 kJ/mol
reaction energy: 0 ± 3 kJ/mol

reactant: O=C(S)C1=NNC[NH:1]C1=[O:2]
product: O=C(S)C1=NNC[N:1]=C1[OH:2]
bonds: broken N1–H3; formed O2–H3
barrier: 186 ± 3 kJ/mol
reaction energy: 25 ± 3 kJ/mol

reactant: O=[C:1]([SH:2])[C:3]1=NNCNC1=[O:4]
product: C1NN=[C:3]=C([OH:4])N1.O=[C:1]=[S:2]
bonds: broken C1–C3, S2–H5; formed O4–H5
barrier: 211 ± 3 kJ/mol
reaction energy: 218 ± 3 kJ/mol

reactant: O=C(S)C1=N[NH:1][CH2:2][NH:3]C1=[O:4]
product: O=C(S)/C(=N/[N:1]=[CH2:2])C(=[NH:3])[OH:4]
bonds: broken N1–H5, C2–N3; formed O4–H5
barrier: 248 ± 3 kJ/mol
reaction energy: 96 ± 3 kJ/mol

* * *

reactant: C[N:3](/C=[C:4](\C)Cl)[CH2:2][CH3:1]
product: C/[N:3]=C/[CH:4](C)Cl.[CH2:1]=[CH2:2]
bonds: broken C1–H5, C2–N3; formed C4–H5
barrier: 224 ± 2 kJ/mol
reaction energy: 64 ± 2 kJ/mol

reactant: C[N:3](/C=[C:4](\C)Cl)[CH2:2][CH3:1]
product: C/[N:3]=C\[CH:4](C)Cl.[CH2:1]=[CH2:2]
bonds: broken C1–H5, C2–N3; formed C4–H5
barrier: 264 ± 3 kJ/mol
reaction energy: 83 ± 2 kJ/mol

reactant: CCN(C)/C=[C:1](\[CH3:2])[Cl:3]
product: CCN(C)C=[C:1]=[CH2:2].[ClH:3]
bonds: broken C1–Cl3, C2–H4; formed Cl3–H4
barrier: 286 ± 2 kJ/mol
reaction energy: 131 ± 2 kJ/mol

reactant: CCN(C)/[CH:1]=[C:2](\C)[Cl:3]
product: CCN(C)[C:1]#[C:2]C.[ClH:3]
bonds: broken C1–H4, C2–Cl3; formed Cl3–H4
barrier: 286 ± 2 kJ/mol
reaction energy: 130 ± 2 kJ/mol

* * *

reactant: CO/C(=C/[S:2][CH2:3]Cl)[CH2:1]C
product: CO/C(C=[S:2])=[CH:1]/C.Cl[CH3:3]
bonds: broken C1–H4, S2–C3; formed C3–H4
barrier: 294 ± 9 kJ/mol
reaction energy: 92 ± 3 kJ/mol

reactant: CC/C(=[CH:1]\SCCl)[O:2][CH3:3]
product: CCC([CH:1](SCCl)[CH3:3])=[O:2]
bonds: broken O2–C3; formed C1–C3
barrier: 298 ± 9 kJ/mol
reaction energy: -90 ± 3 kJ/mol

reactant: CO/C(=C/S[CH2:2][Cl:3])[CH2:1]C
product: COC1=CS[CH2:2][CH:1]1C.[ClH:3]
bonds: broken C1–H4, C2–Cl3; formed C1–C2, Cl3–H4
barrier: 311 ± 3 kJ/mol
reaction energy: -8 ± 3 kJ/mol

* * *

reactant: C=C(C#N)[C:1](C)([NH2:2])[NH:3]C
product: C=C(C#N)[C:1](C)=[NH:2].C[NH2:3]
bonds: broken C1–N3, N2–H4; formed N3–H4
barrier: 219 ± 3 kJ/mol
reaction energy: 62 ± 3 kJ/mol

reactant: C=C(C#N)[C:1](C)([NH2:2])[NH:3]C
product: C=C(C#N)/[C:1](C)=[N:3]\C.[NH3:2]
bonds: broken C1–N2, N3–H4; formed N2–H4
barrier: 257 ± 3 kJ/mol
reaction energy: 56 ± 3 kJ/mol

reactant: CC(N)([C:2](C#N)=[CH2:1])[NH:3]C
product: C[C@]1(N)[C@@:2](C#N)([CH3:1])[N:3]1C
bonds: broken N3–H4; formed C1–H4, C2–N3
barrier: 313 ± 3 kJ/mol
reaction energy: 34 ± 3 kJ/mol

* * *

reactant: CNC[C@:1]([C@@H](C)SC)([NH2:2])[Cl:3]
product: CNC[C:1](C(C)SC)=[NH:2].[ClH:3]
bonds: broken C1–Cl3, N2–H4; formed Cl3–H4
barrier: 98 ± 3 kJ/mol
reaction energy: 72 ± 3 kJ/mol